Calculated relative energies of isomers, kcal/mol (electronic energies, gas phase; best shapes found; from a machine-learned potential)

isomer,energy
C[C@H](N)[C@@H](S)N(N)C(=O)F,0.0
C[C@@H]1N[C@](O)(F)N(N)[C@@H]1S,4.8 ± 0.7
CC1NC(O)(F)[NH+](N)C1[S-],24.9 ± 0.7

---

isomer,energy
OC1=CCC(C(F)F)C=C1,0.0
O[C@H]1C=C[C@@H](C(F)F)C=C1,4.7 ± 0.7
O[C@@H]1[C@@H]2C=C(C(F)F)C[C@H]12,17.5 ± 0.7
FC(F)[C@@H]1C=C[C@@H]2O[C@@H]2C1,19.0 ± 0.7
C=CC(/C=C\C=O)C(F)F,19.2 ± 0.7

---

isomer,energy
COC1CC(=O)NC1=O,0.0
COC1CC(=O)N=C1O,16.9 ± 0.6
COC1=C(O)NC(=O)C1,25.2 ± 0.6
COc1cc(O)[nH]c1O,38.6 ± 0.6
COC(=C=O)CC(N)=O,41.3 ± 0.6
CO[C@@]12C[C@]1(O)NC2=O,61.1 ± 0.7
COC1=C([OH2+])N=C([O-])C1,98.4 ± 0.7

---

isomer,energy
C=C1CC[C@H]2C=C[C@@H]1C=C2,0.0
C=CC1=CCC(C=C)C=C1,8.4 ± 0.4
C=C[C@H]1C=C[C@@H](C=C)C=C1,13.6 ± 0.4
C=CC1C=CC2(C=C1)CC2,15.4 ± 0.4
C=CC1=C[C@@H]2[C@H](C=C)[C@@H]2C1,17.4 ± 0.4
C=C[C@@H]1C=C[C@@H]2[C@@H]3C[C@H]1[C@H]23,25.0 ± 0.4

---

isomer,energy
BO[SH](=O)(Cl)Cc1ccc(C(F)(F)F)cc1,0.0
[BH3-][O+]=S(=O)(Cl)Cc1ccc(C(F)(F)F)cc1,1.0 ± 1.1
[BH3-][OH+]S(=O)(Cl)=Cc1ccc(C(F)(F)F)cc1,51.6 ± 1.1

---

isomer,energy
CC(=O)CC1CC(S)=C1C,0.0
C=C(C)OC(=S)/C(C)=C\C,4.8 ± 0.7
C=C/C(C)=C(\S)OC(=C)C,14.0 ± 0.7
C=C(C)O[C@@]12CC[C@]1(C)S2,16.6 ± 0.7
C=C1[C@@H]2C[C@@]1(S)OC2(C)C,17.6 ± 0.7
C=C(C)OC1(S)CC=C1C,24.9 ± 0.7